[R]CC(O)(O)c1cccs1: computed barriers for 5 substituents R (gas phase, no zero-point energy; products apart; closed-shell steps only; lowest routes found; ±0.7 kcal/mol)

R = isopropyl: CC(C)CC(O)(O)c1cccs1 → CC(C)C.O=C(O)c1cccs1

barrier, reaction energy (kcal/mol)
R = isopropyl, 79, -4
R = bromo, 75, -2
R = H, 80, -5
R = mercapto, 81, 0
R = methylthio, 78, -2